Computed barriers for different R in [R]C=CC#N with ozone ([3+2] cycloaddition) (gas phase, electronic energies; relative to separate molecules; lowest routes found; ±3 kJ/mol)

R = ethyl: CC/C=C/C#N.O=[O+][O-] → CC[C@H]1OOO[C@@H]1C#N

barrier, kJ/mol
C[Si](C)(C)/C=C/C#N.O=[O+][O-] → C[Si](C)(C)[C@H]1OOO[C@@H]1C#N: 19
CC(=O)N/C=C/C#N.O=[O+][O-] → CC(=O)N[C@H]1OOO[C@@H]1C#N: 20
N#C/C=C/c1ccccc1.O=[O+][O-] → N#C[C@H]1OOO[C@@H]1c1ccccc1: 22
CC/C=C/C#N.O=[O+][O-] → CC[C@H]1OOO[C@@H]1C#N: 23
C#CC/C=C/C#N.O=[O+][O-] → C#CC[C@H]1OOO[C@@H]1C#N: 24
C=CC#N.O=[O+][O-] → N#CC1COOO1: 27
N#C/C=C/CF.O=[O+][O-] → N#C[C@H]1OOO[C@@H]1CF: 29
C=C/C=C/C#N.O=[O+][O-] → C=C[C@H]1OOO[C@@H]1C#N: 30
N#C/C=C/C(F)(F)F.O=[O+][O-] → N#C[C@H]1OOO[C@@H]1C(F)(F)F: 35